Calculated reaction energies (gas phase, no zero-point energy; reactants and products apart; ±3 kJ/mol)

reactant: C[C@:1]1(C(Cl)=[C:2]=S)[C@H](O)[O:3]1
product: C[C:1]1=C(Cl)[C:2](=S)[O:3]C1O
bonds: broken C1–O3; formed C2–O3
reaction energy: -187 kJ/mol

reactant: C[C@@:1]1(C(Cl)=[C:2]=S)[O:3][C@H:4]1O
product: C/[C:1](=C(\Cl)[CH:2]=S)[C:4](O)=[O:3]
bonds: broken C1–O3, C4–H5; formed C2–H5
reaction energy: -187 kJ/mol

reactant: C[C@@]1(C(Cl)=C=S)[O:1][C@H:2]1[OH:3]
product: CC(C(Cl)=C=S)([OH:1])[CH:2]=[O:3]
bonds: broken O1–C2, O3–H4; formed O1–H4
reaction energy: -70 kJ/mol

reactant: C[C@@:1]1(C(Cl)=[C:2]=S)O[C@H:3]1O
product: C[C:1]1=C(Cl)[C:2](=S)[CH:3](O)O1
bonds: broken C1–C3; formed C2–C3
reaction energy: -168 kJ/mol

reactant: O[C@H]1[C@@:2](C(Cl)=C=S)([CH3:1])[O:3]1
product: OC([C:2](C(Cl)=C=S)=[CH2:1])[OH:3]
bonds: broken C1–H4, C2–O3; formed O3–H4
reaction energy: -54 kJ/mol

reactant: C[C@@:1]1([C:2](Cl)=C=[S:3])[O:4][C@H:5]1O
product: C[C:1](=[O:4])[CH:5](O)[S:3]C#[C:2]Cl
bonds: broken C1–C2, O4–C5; formed S3–C5
reaction energy: -16 kJ/mol

---

reactant: FC(F)(F)OCC(=[O:1])[NH2:2].c1c[cH:3][nH:4]c1
product: C1=C[CH2:3][N:4]=C1.FC(F)(F)OCC([OH:1])=[NH:2]
bonds: broken N2–H5, N4–H6; formed O1–H6, H5–C3
reaction energy: 113 kJ/mol

reactant: FC(F)(F)OCC(=[O:1])[NH2:2].c1c[cH:3][cH:4][nH]1
product: FC(F)(F)OCC([O:1][CH:4]1NC=C[CH2:3]1)=[NH:2]
bonds: broken N2–H5; formed O1–C4, H5–C3
reaction energy: 66 kJ/mol